Calculated reactions, lowest barriers found (gas phase, no zero-point energy; products apart; from a machine-learned potential)

Reactions of S=CC1=NCCC=C1S
  C1=C2SSCC2=NCC1   ΔE -0.91 ± 0.03 eV, activation energy 1.78 ± 0.09 eV
  S=CC1=C(S)CCC=N1   ΔE -0.34 ± 0.03 eV, activation energy 1.84 ± 0.03 eV  ([1,5] hydrogen shift)
  S=CC1=C(S)C=CCN1   ΔE -0.27 ± 0.03 eV, activation energy 2.00 ± 0.03 eV  ([1,5] hydrogen shift)
  S=CC1=NCCCC1=S   ΔE 0.05 ± 0.03 eV, activation energy 2.47 ± 0.03 eV  ([1,3] hydrogen shift)
  [S-]/C=C1/[NH+]=CCC=C1S   ΔE 0.34 ± 0.03 eV, activation energy 2.56 ± 0.03 eV  ([1,2] hydrogen shift)
  S=C[C@@]12N=CC[C@@H]1[C@H]2S   ΔE 0.37 ± 0.03 eV, activation energy 2.83 ± 0.03 eV
  SC1=C2[C@@H]3S[C@H]1CCN23   ΔE 2.86 ± 0.09 eV, activation energy 2.98 ± 0.03 eV
  S=CC1=[NH+]CCC=C1[S-]   ΔE 0.32 ± 0.09 eV, activation energy 3.52 ± 0.03 eV  ([1,4] hydrogen shift)


Reactions of C/C(P)=C/C(C)C
  CC(C)[C@@H]1P[C@H]1C   ΔE -0.19 ± 0.02 eV, activation energy 2.27 ± 0.09 eV
  CC(=P)CC(C)C   ΔE -0.08 ± 0.02 eV, activation energy 2.70 ± 0.02 eV  ([1,3] hydrogen shift)
  CC1(C)CC1(C)P   ΔE 0.28 ± 0.02 eV, activation energy 3.20 ± 0.02 eV
  C.C/C=C\C(C)=P   ΔE 0.79 ± 0.02 eV, activation energy 3.22 ± 0.02 eV  (loss of methane)
  C.CC(C)C=C=P   ΔE 1.14 ± 0.02 eV, activation energy 4.27 ± 0.09 eV  (loss of methane)